Calculated barriers (electronic energies, gas phase; relative to separate molecules; closed-shell steps only; from a machine-learned potential)

{"reactant": "CCC/C=C(/C)S", "reactions_ev": [{"product": "CC/C=C\\C(C)=S.[H][H]", "barrier": 2.46, "error": 0.02, "type": "loss of hydrogen"}, {"product": "C=C.C=CC(C)S", "barrier": 2.73, "error": 0.02, "type": "loss of ethylene"}, {"product": "C=CC(C)=S.CC", "barrier": 2.78, "error": 0.02, "type": "loss of ethane"}, {"product": "C/C=C(/C)S.C=C", "barrier": 3.49, "error": 0.09, "type": "loss of ethylene"}, {"product": "CC1(S)CCCC1", "barrier": 4.67, "error": 0.02}]}

{"reactant": "N[C@@H]1C(=O)C[C@@H]1O", "reactions_ev": [{"product": "N/C=C(\\O)CC=O", "barrier": 1.1, "error": 0.02}, {"product": "C=C=O.N/C=C\\O", "barrier": 1.52, "error": 0.02, "type": "retro-[2+2] cycloaddition"}, {"product": "N=C[C@@]1(O)C[C@@H]1O", "barrier": 1.57, "error": 0.02}, {"product": "C=CO.NC=C=O", "barrier": 1.92, "error": 0.02, "type": "retro-[2+2] cycloaddition"}, {"product": "NC1C=CC1=O.O", "barrier": 2.38, "error": 0.02, "type": "loss of water"}, {"product": "NC1=C(O)CC1O", "barrier": 3.26, "error": 0.02}, {"product": "CC(=O)C(N)C=O", "barrier": 3.58, "error": 0.02}]}

{"reactant": "C=CNC(=O)C(C)C", "reactions_ev": [{"product": "C/C=N/C(=O)C(C)C", "barrier": 3.17, "error": 0.02, "type": "[1,3] hydrogen shift"}, {"product": "C#C.CC(C)C(=N)O", "barrier": 3.22, "error": 0.02, "type": "loss of acetylene"}, {"product": "C/C=N\\C(=O)C(C)C", "barrier": 3.51, "error": 0.03}, {"product": "CC(C)=C=O.CC=N", "barrier": 3.63, "error": 0.03}, {"product": "C=CN=C=O.CCC", "barrier": 3.77, "error": 0.02}]}

{"reactant": "CCC(C)C(=S)S", "reactions_ev": [{"product": "CCC(C)=C(S)S", "barrier": 2.65, "error": 0.02, "type": "[1,3] hydrogen shift"}, {"product": "CC[C@@H]1S[C@@]1(C)S", "barrier": 3.03, "error": 0.09}, {"product": "CCC(C)=C=S.S", "barrier": 3.05, "error": 0.02, "type": "loss of hydrogen sulfide"}, {"product": "CCCC.S=C=S", "barrier": 3.14, "error": 0.02}, {"product": "CC1CCC1=S.S", "barrier": 3.78, "error": 0.02, "type": "loss of hydrogen sulfide"}]}

{"reactant": "FCc1c[nH]c2ccccc12", "reactions_ev": [{"product": "FCC1=[C-][NH2+]c2ccccc21", "barrier": 3.86, "error": 0.03, "type": "[1,2] hydrogen shift"}]}

{"reactant": "CN(O)CS", "reactions_ev": [{"product": "C[NH+](O)C[S-]", "barrier": 1.4, "error": 0.02, "type": "[1,3] hydrogen shift"}, {"product": "C/N=C/S.O", "barrier": 2.67, "error": 0.02, "type": "loss of water"}, {"product": "C=NCS.O", "barrier": 2.67, "error": 0.02, "type": "loss of water"}, {"product": "CN=O.CS", "barrier": 4.53, "error": 0.02, "type": "loss of methanethiol"}]}

{"reactant": "CC(N)(N)CSC(=O)CN", "reactions_ev": [{"product": "CC(=N)CSC(=O)CN.N", "barrier": 2.68, "error": 0.03, "type": "loss of ammonia"}, {"product": "CC(N)(N)CS.NC=C=O", "barrier": 2.94, "error": 0.03}, {"product": "C.N=C(N)CSC(=O)CN", "barrier": 4.04, "error": 0.03, "type": "loss of methane"}]}

{"reactant": "N#CCS(=O)([O-])(F)Cl", "reactions_ev": [{"product": "N#CCS(=O)(=O)F.[Cl-]", "barrier": 0.03, "error": 0.03, "type": "dissociation"}]}

{"reactant": "O=C(Cl)C1CC1", "reactions_ev": [{"product": "Cl.O=C=C1CC1", "barrier": 2.11, "error": 0.02, "type": "loss of hydrogen chloride"}, {"product": "ClC1=CCCO1", "barrier": 2.59, "error": 0.09, "type": "[1,3] shift of a group"}, {"product": "O=C=CCCCl", "barrier": 2.73, "error": 0.02}, {"product": "O=C1CCC1Cl", "barrier": 2.93, "error": 0.02}, {"product": "CCC(Cl)=C=O", "barrier": 2.97, "error": 0.02}, {"product": "Cl.O=C1[C@H]2C[C@@H]12", "barrier": 2.98, "error": 0.02, "type": "loss of hydrogen chloride"}, {"product": "C=C/C=C(\\O)Cl", "barrier": 3.09, "error": 0.09}, {"product": "OC(Cl)=C1CC1", "barrier": 3.53, "error": 0.02, "type": "[1,3] hydrogen shift"}]}

{"reactant": "N#CC1=CNS1.SC1=NC1Cl", "reactions_ev": [{"product": "N=C(C1=CNS1)C1(S)N=C1Cl", "barrier": 1.94, "error": 0.03, "type": "addition"}, {"product": "N=C(C1=CNS1)N1C(S)=C1Cl", "barrier": 1.94, "error": 0.03, "type": "addition"}]}

{"reactant": "C=C(CO)C(=C)C(C)(C)Br", "reactions_ev": [{"product": "CC(C)(Br)C1=C(CO)CC1", "barrier": 1.76, "error": 0.03, "type": "ring closure (ring of 4)"}, {"product": "C=C1C[OH+]CC1=C(C)C.[Br-]", "barrier": 2.33, "error": 0.03, "type": "loss of bromide"}, {"product": "C=C=C(C)C(C)(C)Br.C=O", "barrier": 2.36, "error": 0.03, "type": "loss of formaldehyde"}, {"product": "C=C(C(C)C=O)C(C)(C)Br", "barrier": 2.93, "error": 0.03}, {"product": "C=C(C(C)(C)Br)C1(C)CO1", "barrier": 3.15, "error": 0.03}, {"product": "C=C(C)Br.C=C=C(C)CO", "barrier": 3.3, "error": 0.03}]}

{"reactant": "CB[C@@H]1NCC[C@H]1Cl", "reactions_ev": [{"product": "C[BH-]1C=[NH+]CCC1Cl", "barrier": 0.66, "error": 0.02, "type": "[1,2] shift of a group"}, {"product": "BC.ClC1=CNCC1", "barrier": 1.41, "error": 0.02}, {"product": "C[BH2-][N+]1=CC(Cl)CC1", "barrier": 1.76, "error": 0.02}, {"product": "CBC1=CCCN1.Cl", "barrier": 2.07, "error": 0.02, "type": "loss of hydrogen chloride"}, {"product": "CBC1C=CCN1.Cl", "barrier": 2.4, "error": 0.02, "type": "loss of hydrogen chloride"}]}